Computed reactions, easiest found (gas phase, electronic energies; relative to separate molecules; ±0.8 kcal/mol)

reactant: CC=C=CNC.N=C=NC1CN1
product: C/C=C/[C@H](NC)N(C#N)[C@@H]1CN1
barrier: 14.8 kcal/mol
reaction energy: -35.8 kcal/mol

reactant: CC=C=CNC.N=C=NC1CN1
product: C/C=C(/C=N/C)C(=N)NC1CN1
barrier: 25.8 kcal/mol
reaction energy: -46.2 kcal/mol